[1,3] shift of a group, calculated (gas phase, electronic energies; closed-shell steps only; from a machine-learned potential)

(reaction energy, barrier; kJ/mol)
NC[C@H]1O[C@H]2CCNC1=N2 | NC[C@H]1O[C@]12N=CCCN2 | -162 ± 3 | 106 ± 3
CC(N)[SiH2]CC#N | C=C=N[SiH2]C(C)N | 52 ± 2 | 233 ± 2
FC#C[C@H]1C[C@H](F)O1 | FC1=C=CCC(F)O1 | -60 ± 2 | 220 ± 2
CC1=NN=NSC1C | C/C=C(/C)N1N=NS1 | 99 ± 2 | 221 ± 9
CC1(C)CC1C(=N)S | CC1(C)C=C(S)NC1 | -39 ± 2 | 251 ± 2
C1=C2CCCC2CS1 | C=C1[C@H]2CC[C@@H]1SC2 | 20 ± 2 | 290 ± 9
C/C(O)=C\OC1CCSC1 | C[C@](O)(C=O)[C@H]1CCSC1 | -74 ± 3 | 244 ± 9
CC(Cl)OC=N | CC(Cl)NC=O | -65 ± 2 | 246 ± 2
O=CN(C=S)[C@]1(Br)S[C@@]1(O)Cl | O=C[N+]1=C(Br)[C@](O)(Cl)S[C@@H]1[S-] | 116 ± 4 | 187 ± 4
CC1=C(Br)C(O)C1 | CC1(O)CC=C1Br | 4 ± 2 | 309 ± 2
O=C=C(C#CF)C1(S)CC1 | O=C1CCC(S)=C1C#CF | -176 ± 3 | 163 ± 3
CC(=S)N1C=CC1 | CC1=NCC=CS1 | -107 ± 2 | 296 ± 2
CC#CC(S)SC | CSC=C=C(C)S | -18 ± 2 | 235 ± 9
C=N[C@H]1C[C@@]1(N)[SiH3] | NC1([SiH3])C=NCC1 | -103 ± 2 | 217 ± 2
C=NSC/N=C(\C)Br | C=NSC(C)(Br)N=C | 14 ± 2 | 194 ± 3